Easiest reactions found, calculated (gas phase, electronic energies; reactants and products apart; closed-shell steps only; from a machine-learned potential)

# C[C-]1[S+]2NC12Br
1. CC(=S)C(=N)Br; barrier 23.9 ± 2.0 kcal/mol   reaction energy -17.1 ± 0.4 kcal/mol
2. C=C=C(Br)NS; barrier 69.8 ± 0.4 kcal/mol   reaction energy 18.7 ± 0.4 kcal/mol

---

# CC1=COC=NC1(C)O
1. C#N.C/C(O)=C(/C)C=O; barrier 42.5 ± 0.7 kcal/mol   reaction energy 14.6 ± 0.7 kcal/mol
2. CC(=O)/C(C)=C\OC=N; barrier 46.9 ± 0.7 kcal/mol   reaction energy 7.2 ± 0.7 kcal/mol
3. C=C(O)/C(C)=C\OC=N; barrier 70.4 ± 0.7 kcal/mol   reaction energy 17.5 ± 0.6 kcal/mol
4. C[C@@]12COC=N[C@]1(C)O2; barrier 75.4 ± 0.6 kcal/mol   reaction energy 13.9 ± 0.6 kcal/mol
5. C/C=C/O/C=N\C(C)=O; barrier 80.8 ± 0.7 kcal/mol   reaction energy 10.2 ± 0.6 kcal/mol
6. C.Cc1cocnc1=O; barrier 85.6 ± 0.7 kcal/mol   reaction energy 0.2 ± 0.6 kcal/mol

---

# C=CC(O)(F)C(C)=N
1. C=CC(=O)C(C)=N.F; barrier 42.2 ± 0.6 kcal/mol   reaction energy 10.4 ± 0.6 kcal/mol
2. C/C=C(\O)F.CC#N; barrier 51.0 ± 0.6 kcal/mol   reaction energy 8.8 ± 0.6 kcal/mol
3. CC(=N)[C@@]1(F)O[C@H]1C; barrier 72.7 ± 0.6 kcal/mol   reaction energy 12.8 ± 0.6 kcal/mol
4. CC1=N[C@@H](C)[C@@]1(O)F; barrier 90.8 ± 0.6 kcal/mol   reaction energy 7.5 ± 0.6 kcal/mol
5. C=C=C(F)C(C)=N.O; barrier 91.1 ± 0.6 kcal/mol   reaction energy 35.1 ± 0.6 kcal/mol

---

# C=C(C)C(=C)C.N=CC(=O)O
1. C=C(C)C(=C)CC(O)(O)C=N; barrier 41.6 ± 0.8 kcal/mol   reaction energy -0.8 ± 0.8 kcal/mol

---

# C#CC1(S)CO1
1. C#CC(=S)CO; barrier 36.2 ± 0.4 kcal/mol   reaction energy -19.1 ± 0.4 kcal/mol
2. C#CC(=O)CS; barrier 52.0 ± 0.5 kcal/mol   reaction energy -25.1 ± 0.4 kcal/mol
3. SC=C=C1CO1; barrier 59.7 ± 0.4 kcal/mol   reaction energy 6.3 ± 0.4 kcal/mol
4. C=C1SC12CO2; barrier 64.5 ± 0.4 kcal/mol   reaction energy -4.3 ± 0.4 kcal/mol

---

# N#CC#CSC1CC1
1. C=CCC(=C=S)C#N; barrier 50.7 ± 0.6 kcal/mol   reaction energy -19.1 ± 0.6 kcal/mol
2. C1=CC1.N#CC=C=S; barrier 57.5 ± 0.6 kcal/mol   reaction energy 39.1 ± 0.6 kcal/mol
3. N#CC1=C(C2CC2)S1; barrier 63.0 ± 2.1 kcal/mol   reaction energy 12.3 ± 0.6 kcal/mol
4. C=CCSC#CC#N; barrier 68.2 ± 0.6 kcal/mol   reaction energy -6.3 ± 0.6 kcal/mol
5. C=C(C)SC#CC#N; barrier 73.0 ± 2.1 kcal/mol   reaction energy -8.7 ± 0.6 kcal/mol
6. N=C=C=C1SC12CC2; barrier 99.8 ± 0.6 kcal/mol   reaction energy 31.0 ± 0.6 kcal/mol

---

# C=CC/C(=C/CNS)SC
1. CS[C@@H]1C=CC[C@@H]1CNS; barrier 69.1 ± 0.7 kcal/mol   reaction energy -18.4 ± 0.7 kcal/mol
2. CSC1=CCCC1CNS; barrier 108.0 ± 2.2 kcal/mol   reaction energy -22.3 ± 0.7 kcal/mol

---

# C#CP(C=C)CNO
1. C#CP1CNOC1C; barrier 51.9 ± 0.6 kcal/mol   reaction energy -12.2 ± 0.6 kcal/mol
2. C#CP(C=C)C=N.O; barrier 60.0 ± 0.6 kcal/mol   reaction energy -23.3 ± 0.6 kcal/mol
3. C=CP1CNOC1=C; barrier 60.1 ± 0.6 kcal/mol   reaction energy -22.8 ± 0.6 kcal/mol
4. C#CP(O)C=C.C=N; barrier 60.2 ± 2.1 kcal/mol   reaction energy -27.1 ± 0.6 kcal/mol
5. C=CP=C=CO.C=N; barrier 62.6 ± 0.6 kcal/mol   reaction energy -13.6 ± 0.6 kcal/mol
6. C#C.C=C=PCNO; barrier 65.2 ± 0.6 kcal/mol   reaction energy 40.9 ± 0.6 kcal/mol